[1,3] hydrogen shift, calculated (electronic energies, gas phase; closed-shell steps only; from a machine-learned potential, ±3 kJ/mol)

(reaction energy; kJ/mol)
CC[C@H](C)[C@](N)(S)N=N → CC[C@H](C)[C@](N)([S-])[NH+]=N: 71
CO[C@H]1S[C@H](S)NCC1=O → CO[C@H]1S[C@H]([S-])[NH2+]CC1=O: 69
S=C1NCN[C@H]2C=C[C@@H]12 → SC1=NCN[C@H]2C=C[C@@H]12: 41
C/C=C/CC(N)=S → C/C=C/CC(=N)S: 45
C/C(CC(C)C)=C(\C)NN → C/C(=N\N)C(C)CC(C)C: -50
C[C@]1(O)CSCO[C@H]1N=N → CC1(O)CSCO/C1=N/N: -25
CSC(/C=C(/C)O)CCl → CSC(CCl)CC(C)=O: -36
C=C(P)CCCC#N → CC(=P)CCCC#N: -14
CC1=NC(=O)C(CON)O1 → Cc1nc(O)c(CON)o1: 30
CC1C(=O)N(C)N1C → CC1=C(O)N(C)N1C: 121